[1,3] hydrogen shift, calculated (gas phase, no zero-point energy; closed-shell steps only; from a machine-learned potential)

barrier in eV
CNC=C=C(C)S>>CN/C=C/C(C)=S  1.59 ± 0.02
CC(=O)NC(=O)C(=O)CF>>C/C(O)=N\C(=O)C(=O)CF  1.95 ± 0.03
CNC=C=C(C)S>>C/N=C/C=C(\C)S  2.03 ± 0.02
CC(=O)NC(=O)C(=O)CF>>CC(=O)/N=C(/O)C(=O)CF  2.08 ± 0.03
COCC(Br)=C=O>>CO/C=C(\Br)C=O  2.29 ± 0.02
CS(=O)(=O)C(=O)C(=O)C(N)=O>>CS(=O)(=O)C(=O)C(=O)C(=N)O  2.34 ± 0.03
C#CCC(=O)C(=O)CC(C)=O>>C#CCC(=O)C(=O)/C=C(\C)O  2.50 ± 0.02
O=C=CCCl>>O=C/C=C/Cl  2.93 ± 0.02
NCN/C(=C/O)CN>>NCNC(C=O)CN  2.97 ± 0.02
CC(=O)NC(C)=C=O>>C=C(O)NC(C)=C=O  3.02 ± 0.03
COC(=O)C(=O)CO>>COC(=O)/C(O)=C\O  3.10 ± 0.01
COC(=O)CC(=C=O)C#N>>CO/C(O)=C/C(=C=O)C#N  3.21 ± 0.03
C=C(/N=N/C)NC>>C=NNC(=C)NC  3.26 ± 0.02
CC1=CC(C)N1C>>C=C1[CH-]C(C)[NH+]1C  3.29 ± 0.02
C=CC(=O)C(=O)c1ccc(N)cc1>>C=CC(=O)C(=O)C1=CCC(=N)C=C1  3.54 ± 0.04